Calculated reactions, lowest barriers found (gas phase, no zero-point energy; products apart; closed-shell steps only; from a machine-learned potential)

reaction, barrier, reaction energy (kJ/mol)
COCCOCOCC#N >> C=C=N.COCCOC=O  254 ± 3  37 ± 3
COCCOCOCC#N >> C=COCOCC#N.CO  317 ± 3  54 ± 3
COCCOCOCC#N >> COCCOC1N[C]CO1  352 ± 3  104 ± 3
COCCOCOCC#N >> C.N#CCOCOCC=O  387 ± 9  4 ± 3
C/C(CO)=N\C(C)S >> C=C(CO)/N=C\C.S  227 ± 2  106 ± 2
C/C(CO)=N\C(C)S >> C/C(=C\O)NC(C)S  289 ± 2  30 ± 2
C/C(CO)=N\C(C)S >> C=CS.CC(=N)CO  320 ± 2  88 ± 2
C/C(CO)=N\C(C)S >> C.C=C(CO)/N=C/S  339 ± 2  95 ± 2
C/C(CO)=N\C(C)S >> C.C=C(CO)/N=C\S  352 ± 2  96 ± 2
CC(=O)O/C=C/CC=O >> C#CCC=O.CC(=O)O  256 ± 2  114 ± 2
CC(=O)O/C=C/CC=O >> C=C=O.O=CCCC=O  278 ± 2  112 ± 2
CC(=O)O/C=C/CC=O >> CC(=O)O/C=C/C=C/O  291 ± 2  14 ± 2
CC(=O)O/C=C/CC=O >> C=C=O.O=CC/C=C/O  307 ± 2  154 ± 2
CC(=O)O/C=C/CC=O >> C=C(O)O/C=C/CC=O  327 ± 2  110 ± 2